Isomers, calculated energies in kJ/mol (gas phase, no zero-point energy; best shapes found; machine-learned potential, ±2 kJ/mol)

O=C[C@H](S)[C@H]1[SiH2]S1  0
O=C1S[C@H]([SiH3])[C@H]1S  7
O=C1S[C@@H]1[C@@H]([SiH3])S  68
O=C=C(S)C([SiH3])S  79

C=C(O)C(=O)N(C)C  0
C=C(OC)C(=O)NC  9
C=C(OC)/C(O)=N\C  85
C=[NH+]/C([O-])=C(\C)OC  188

CC[C@]1(C)S[C@H](Cl)[C@H]1C  0
C/C=C(\C)SC(Cl)CC  20
C/C=C(\C)SC(C)CCl  21

CBC1(NC=O)CC1  0
CBC1=CCOC1N  7
CBC1CCOC=N1  12
CB[C@]12CCO[C@H]1N2  68
CBC1(CCO)C=N1  161

O=C1CCC1=S  0
O=C=C1CCS1  32
O=C1SC12CC2  49

CNC1=CCC(O)=C1  0
CNC#CCC(C)=O  111
C=C(O)CC#CNC  157
C=C(O)/C=C\[C]NC  165